Computed reactions and their energies (electronic energies, gas phase; machine-learned potential, ±0.5 kcal/mol)

BSCC(=S)C=S

| product | reaction energy (kcal/mol) | kind |
|---|---|---|
| S=C1CSBC1S | -28.9 |  |
| S=CC1CSBS1 | -44.5 |  |
| BSSC(=C)C=S | -1.9 | [1,3] shift of a group |